Calculated reaction path (gas phase, electronic energies; machine-learned potential, ±3 kJ/mol)

CCC1=C=CCC(O)O1 → C=CC#CCC.O=CO (retro-[4+2] cycloaddition)

19
reactant, positions in Å
C -0.58 1.39 2.43
C 0.22 0.18 1.96
C -0.11 -0.21 0.56
C -0.75 -1.31 0.11
C -0.54 -1.86 -1.08
C 0.71 -1.33 -1.73
C 0.57 0.20 -1.68
O -0.43 0.56 -2.58
O 0.26 0.73 -0.38
H -0.33 1.64 3.46
H -0.37 2.26 1.81
H -1.65 1.19 2.38
H 1.28 0.40 2.01
H 0.01 -0.68 2.60
H -1.29 -2.40 -1.64
H 0.81 -1.61 -2.77
H 1.61 -1.62 -1.20
H 1.52 0.68 -1.92
H -0.60 1.50 -2.46

19
transition state, 123 kJ/mol above the reactant
C -0.75 1.42 2.28
C 0.15 0.20 2.09
C -0.12 -0.51 0.84
C -0.56 -1.46 0.15
C -0.46 -1.78 -1.18
C 0.77 -1.52 -1.79
C 0.72 0.35 -1.64
O -0.26 0.78 -2.52
O 0.62 0.74 -0.42
H -0.51 1.92 3.22
H -0.59 2.13 1.46
H -1.79 1.13 2.30
H 1.20 0.50 2.10
H -0.01 -0.51 2.90
H -1.35 -1.91 -1.78
H 0.88 -1.72 -2.85
H 1.66 -1.69 -1.19
H 1.70 0.46 -2.10
H -0.95 1.17 -1.97

19
product, -74 kJ/mol relative to the reactant
C -1.12 1.02 2.25
C 0.05 0.05 2.08
C -0.03 -0.70 0.83
C -0.11 -1.29 -0.23
C -0.20 -1.96 -1.48
C 0.83 -2.54 -2.10
C 0.89 1.61 -1.19
O -0.12 1.78 -2.05
O 1.08 2.28 -0.22
H -1.05 1.53 3.21
H -1.10 1.77 1.46
H -2.07 0.49 2.20
H 0.99 0.60 2.10
H 0.08 -0.66 2.91
H -1.18 -1.98 -1.95
H 0.71 -3.03 -3.05
H 1.82 -2.55 -1.65
H 1.51 0.77 -1.51
H -0.64 2.52 -1.72

Changing bonds at start, saddle and product (Å; atoms numbered as listed): C3–O9 1.38, 1.93, 3.34; C6–C7 1.54, 1.88, 4.25


O/N=C\C1(OCCl)NN1 → NN/C(=C\N=O)OCCl

15
reactant, positions in Å
O 1.31 -0.92 -2.08
N 1.64 0.28 -1.51
C 1.16 0.57 -0.36
C 0.28 -0.23 0.53
O -0.60 0.54 1.30
C -1.50 1.29 0.56
Cl -2.82 0.29 -0.13
N 0.79 -1.33 1.27
N -0.14 -1.54 0.11
H 0.69 -1.40 -1.48
H 1.47 1.54 0.02
H -1.96 1.99 1.24
H -1.04 1.80 -0.29
H 1.71 -1.57 0.92
H -1.04 -1.74 0.53

15
transition state, 121 kJ/mol above the reactant
O 1.87 -1.10 -1.58
N 1.87 0.17 -1.44
C 1.08 0.69 -0.50
C 0.36 -0.08 0.46
O -0.51 0.49 1.31
C -1.42 1.43 0.78
Cl -2.81 0.61 0.03
N 0.74 -1.36 0.90
N -0.25 -1.61 -0.14
H 0.21 -1.83 -1.03
H 1.02 1.76 -0.46
H -1.79 2.00 1.62
H -0.97 2.05 0.02
H 1.63 -1.59 0.46
H -1.08 -2.07 0.20

15
product, -19 kJ/mol relative to the reactant
O 2.41 -0.94 -1.23
N 2.07 0.27 -1.40
C 0.92 0.71 -0.83
C 0.09 -0.08 -0.02
O -1.00 0.36 0.61
C -1.30 1.73 0.55
Cl -2.09 2.18 -0.98
N 0.37 -1.36 0.17
N -0.39 -2.15 1.04
H -0.88 -2.85 0.48
H 0.67 1.73 -1.06
H -2.01 1.91 1.35
H -0.41 2.34 0.66
H 1.25 -1.63 -0.33
H 0.25 -2.65 1.64

Bond lengths, start to saddle to product (Å; atoms in order): O1–H10 0.98, 1.89, 4.17; C4–N9 1.44, 1.75, 2.38; N9–H10 1.80, 1.02, 1.01


CC#CCS/N=C\O → C=C=C(C)C(O)N=S ([3,3] sigmatropic shift)

15
reactant, positions in Å
C 1.09 -2.52 0.07
C 0.05 -1.53 0.32
C -0.81 -0.71 0.54
C -1.80 0.33 0.79
S -1.58 1.77 -0.29
N -0.07 2.29 0.38
C 0.90 2.27 -0.45
O 0.91 1.89 -1.73
H 1.41 -2.49 -0.97
H 0.73 -3.52 0.28
H 1.96 -2.33 0.70
H -1.76 0.68 1.81
H -2.81 -0.03 0.58
H 1.87 2.60 -0.12
H 0.02 1.54 -1.92

15
transition state, 148 kJ/mol above the reactant
C 1.60 -1.41 0.26
C 0.35 -0.61 0.22
C -0.90 -0.72 0.39
C -2.14 -0.18 0.55
S -1.54 2.00 0.12
N 0.02 1.84 0.49
C 0.71 1.07 -0.41
O 0.40 1.04 -1.74
H 2.09 -1.40 -0.71
H 1.39 -2.44 0.54
H 2.29 -0.98 0.99
H -2.50 -0.04 1.56
H -2.89 -0.32 -0.21
H 1.78 1.09 -0.27
H -0.54 1.29 -1.79

15
product, 103 kJ/mol relative to the reactant
C 1.38 -1.33 -0.10
C 0.33 -0.28 0.14
C -0.88 -0.55 0.57
C -2.08 -0.82 1.01
S -1.34 2.67 -0.22
N -0.09 2.07 0.50
C 0.73 1.14 -0.26
O 0.73 1.29 -1.65
H 1.71 -1.29 -1.14
H 0.99 -2.32 0.11
H 2.24 -1.14 0.53
H -2.29 -0.83 2.07
H -2.89 -1.03 0.33
H 1.76 1.31 0.06
H -0.19 1.35 -1.93

Bond lengths, start to saddle to product (Å; atoms in order): C4–S5 1.81, 2.30, 3.78; C2–C7 3.97, 1.83, 1.53